Calculated reactions, lowest barriers found (gas phase, no zero-point energy; products apart; closed-shell steps only; ±0.8 kcal/mol)

{"reactant": "C1=C2OCC1CCS2", "reactions_kcal_mol": [{"product": "C=C.S=C1C=CCO1", "barrier": 24.7, "reaction_energy": -15.0, "type": "retro-[4+2] cycloaddition"}, {"product": "O=C1SCC[C@H]2C[C@@H]12", "barrier": 35.2, "reaction_energy": -46.0, "type": "[1,3] shift of a group"}]}

{"reactant": "CON1COC(C(C)=C=O)C1", "reactions_kcal_mol": [{"product": "CON1CO[C@H]2[C@@H]1[C@@]2(C)C=O", "barrier": 48.3, "reaction_energy": 9.7}, {"product": "CC(=C=O)C1C=NCO1.CO", "barrier": 55.3, "reaction_energy": -20.8, "type": "loss of methanol"}, {"product": "CON1CO[C@H]2C(C)=C(O)[C@H]21", "barrier": 80.9, "reaction_energy": 5.2}]}